Calculated relative energies of isomers, kJ/mol (electronic energies, gas phase; best shapes found; ±2 kJ/mol)

O=C1O[C@H](Cc2ccccc2)C[C@H]1O  0
O=C(O)/C(O)=C\CCc1ccccc1  15
O=C(O)C(O)/C=C/Cc1ccccc1  38